Lowest calculated barriers found (gas phase, electronic energies; products apart; ±0.3 kcal/mol)

reactant: CCC(O)(O)CO
product: CCC(=O)CO.O
barrier: 43.9 kcal/mol
reaction energy: 8.9 kcal/mol

reactant: CCC(O)(O)CO
product: CC/C(O)=C/O.O
barrier: 67.4 kcal/mol
reaction energy: 19.2 kcal/mol

reactant: CCC(O)(O)CO
product: CC.O=C(O)CO
barrier: 85.8 kcal/mol
reaction energy: 1.8 kcal/mol

reactant: CCC(O)(O)CO
product: CCC(=O)O.CO
barrier: 88.1 kcal/mol
reaction energy: 3.7 kcal/mol